Lowest calculated barriers found (gas phase, no zero-point energy; reactants and products apart; closed-shell steps only)

{
 "reactant": "CCCCC(C)CBr",
 "reactions_kcal_mol": [
  {
   "product": "Br.C=C(C)CCCC",
   "reaction_energy": 19.2,
   "barrier": 55.9,
   "error": 0.6,
   "type": "loss of hydrogen bromide"
  },
  {
   "product": "Br.CC[C@@H]1C[C@@H](C)C1",
   "reaction_energy": 23.9,
   "barrier": 79.7,
   "error": 0.6,
   "type": "loss of hydrogen bromide"
  },
  {
   "product": "CCCC(Br)C(C)C",
   "reaction_energy": -2.6,
   "barrier": 87.7,
   "error": 2.1
  }
 ]
}

{
 "reactant": "C=C(CO)C1=NCCC1",
 "reactions_kcal_mol": [
  {
   "product": "C=C1COC12CCCN2",
   "reaction_energy": 19.9,
   "barrier": 53.4,
   "error": 0.7
  },
  {
   "product": "OCC1=C2CCCN2C1",
   "reaction_energy": 34.2,
   "barrier": 56.4,
   "error": 0.6,
   "type": "ring closure (ring of 4)"
  },
  {
   "product": "CC1(C2=NCCC2)CO1",
   "reaction_energy": 12.2,
   "barrier": 72.4,
   "error": 0.7
  },
  {
   "product": "C/C(CO)=C1/CCC=N1",
   "reaction_energy": 2.7,
   "barrier": 87.5,
   "error": 0.7,
   "type": "[1,5] hydrogen shift"
  },
  {
   "product": "C=CC1=NCCC1.C=O",
   "reaction_energy": 23.3,
   "barrier": 95.9,
   "error": 0.6,
   "type": "loss of formaldehyde"
  },
  {
   "product": "C=CCN=C=C(C)CO",
   "reaction_energy": 35.5,
   "barrier": 109.0,
   "error": 0.6
  }
 ]
}

{
 "reactant": "C[C@H]1C(N)=CC[C@H]1N",
 "reactions_kcal_mol": [
  {
   "product": "C/C=C(\\N)CCC=N",
   "reaction_energy": 12.1,
   "barrier": 66.3,
   "error": 0.6
  },
  {
   "product": "CC1C=CC=C1N.N",
   "reaction_energy": 12.0,
   "barrier": 70.9,
   "error": 0.6,
   "type": "loss of ammonia"
  },
  {
   "product": "C[C@H]1C(=N)CC[C@H]1N",
   "reaction_energy": -2.2,
   "barrier": 71.2,
   "error": 0.6,
   "type": "[1,3] hydrogen shift"
  },
  {
   "product": "C=C[C@@H](N)[C@H](C)C=N",
   "reaction_energy": 18.2,
   "barrier": 74.6,
   "error": 0.6
  },
  {
   "product": "C.NC1=CC(N)C=C1",
   "reaction_energy": 19.6,
   "barrier": 81.2,
   "error": 0.6,
   "type": "loss of methane"
  },
  {
   "product": "C/C=C(/N)C(C)C=N",
   "reaction_energy": 12.9,
   "barrier": 97.5,
   "error": 0.6
  },
  {
   "product": "CCC(N)CC=C=N",
   "reaction_energy": 23.7,
   "barrier": 104.9,
   "error": 0.6
  }
 ]
}

{
 "reactant": "B[C@H](N)[C@H](C)CC=S",
 "reactions_kcal_mol": [
  {
   "product": "C[C@H](CC=S)[C@@H]1[BH2-][NH2+]1",
   "reaction_energy": -14.5,
   "barrier": 3.1,
   "error": 0.6,
   "type": "ring closure (ring of 3)"
  }
 ]
}

{
 "reactant": "C/C=N\\O[C@H]1ON=C[C@H]1N",
 "reactions_kcal_mol": [
  {
   "product": "C/C=N\\OC=O.NC1C=N1",
   "reaction_energy": 10.5,
   "barrier": 57.9,
   "error": 2.1
  }
 ]
}

{
 "reactant": "C#C/C(Cl)=C\\C.C/C(=C/O)CN",
 "reactions_kcal_mol": [
  {
   "product": "C[C@H]1C(Cl)=C=C[C@](C)(CN)[C@@H]1O",
   "reaction_energy": -15.3,
   "barrier": 37.7,
   "error": 0.9,
   "type": "[4+2] cycloaddition"
  },
  {
   "product": "C[C@H]1C(Cl)=C=C[C@@H](O)[C@@]1(C)CN",
   "reaction_energy": -12.5,
   "barrier": 39.7,
   "error": 0.8,
   "type": "[4+2] cycloaddition"
  }
 ]
}